Easiest reactions found, calculated (gas phase, electronic energies; reactants and products apart; closed-shell steps only; ±0.9 kcal/mol)

From C[C@H]1CCN[C@](C)(O)C1
* CC(=O)CC(C)CCN, energy change 8.2 kcal/mol; barrier 41.7 kcal/mol
* C.CC1CCN=C(O)C1, energy change 6.2 kcal/mol; barrier 101.5 kcal/mol


From CC#CCN=C=O.FB(F)F
* CC#C/C=N/C=[O+]/[B-](F)(F)F, energy change 5.7 kcal/mol; barrier 75.7 kcal/mol


From COCN=C=O.Oc1ccccc1
* COC/N=C(/O)C1C=CC=CC1=O, energy change 16.2 kcal/mol; barrier 36.7 kcal/mol
* CO/C=N\C(=O)C1C=CC=C(O)C1, energy change 12.5 kcal/mol; barrier 54.9 kcal/mol
* COC/N=C1/O[C@H]2C=C[C@@H]1C(O)=C2, energy change 35.4 kcal/mol; barrier 56.5 kcal/mol
* COC/N=C1/O[C@@H]2C=C[C@@]1(O)C=C2, energy change 39.7 kcal/mol; barrier 59.7 kcal/mol
* COC/N=C1/O[C@H]2C=C[C@@H]1C=C2O, energy change 37.0 kcal/mol; barrier 59.8 kcal/mol